Ring closure (ring of 5): 6 computed examples (gas phase, no zero-point energy; closed-shell steps only; machine-learned potential, ±0.6 kcal/mol)

barrier, reaction energy in kcal/mol
- C#CCC(N)CN → [CH-]=C1CC(N)C[NH2+]1: 42, 41
- C#CCCC(N)[SiH3] → [CH-]=C1CCC([SiH3])[NH2+]1: 41, 39
- C=C(N)C(=S)C(=C)NS → NC1=C([S-])/C(=[NH+]\S)CC1: 23, -20
- C=CSC(=C)N(C)C=N → CN(C=N)[C-]1CCC=[S+]1: 52, 19
- CC#CC/C([O-])=C/C(C)=O → CC(=O)C1C(=O)C[C-]=C1C: 33, 18
- CC#CCC(C)(C)ON → C/[C-]=C1\CC(C)(C)O[NH2+]1: 44, 41